[1,3] shift of a group: 5 computed examples (gas phase, no zero-point energy; closed-shell steps only; ±0.03 eV)

(reaction energy; eV)
C[C@H]1[C@@H](N=O)C1(O)O → CC1C=NOC1(O)O: -1.93
FCOC([SiH3])=C=CCl → O=C([SiH3])/C(=C/Cl)CF: -0.97
C/C(F)=C(\CF)C(O)P → CC(F)(P)/C(=C\O)CF: -0.23
CC1(C(=O)O)CP1 → CC1=C(O)OPC1: +0.14
C=C(C)C(F)(CC)CF → CC/C(CF)=C(/C)CF: +0.26